Computed reactions and their energies (gas phase, electronic energies; reactants and products apart; machine-learned potential, ±0.6 kcal/mol)

product, reaction energy (kcal/mol)

**CS[C@@]1(C)O[C@H](F)[C@H]1C**
C/C=C(/C)SC.O=CF	2.4  (retro-[2+2] cycloaddition)
CSC1(C)OC=C1C.F	24.6  (loss of hydrogen fluoride)
C/C=C/F.CSC(C)=O	4.6  (retro-[2+2] cycloaddition)

* * *

**C=CC(O)CO.CC1(N)CP1**
CC(C)(N)P1C[C@@H]1[C@@H](O)CO	-28.2
C[C@@]1(N)CP1CC[C@H](O)CO	-25.4  (addition)

* * *

**OCC1=NSS[C@@H](Br)N[C@@H]1S**
Br.OCC1=NSSC=NC1S	20.1  (loss of hydrogen bromide)
OCC1=NSS[C@@H](Br)[NH2+][C@@H]1[S-]	27.1  ([1,3] hydrogen shift)
OC/C(=N/SS)C(S)/N=C\Br	11.8
O/C=C1/NSS[C@@H](Br)N[C@@H]1S	5.4  ([1,3] hydrogen shift)

* * *

**CC(N)(Cl)C#CCN**
CC(=N)C#CCN.Cl	12.1  (loss of hydrogen chloride)
C#CCN.CC(=N)Cl	17.1
CC(N)(Cl)/C=C1\CN1	8.9

* * *

**C=C(CO)CP.N/C(Br)=C/Cl**
C[C@@](CO)(CP)[C@H](Cl)C(=N)Br	-30.0  (addition)

* * *

**CC/C(=C\S)C(C)/N=C/F**
CC[C@@H](C=S)[C@@H](C)/N=C/F	0.1
C/C=C(\CC)CS.N#CF	28.1
C/C=C(/CC)CS.N#CF	28.1
C=C/C(=C/S)CC.N=CF	15.6

* * *

**CO[C@@H](C)[C@@](C)(CO)OCO**
C=O.CO[C@@H](C)[C@](C)(O)CO	13.3  (loss of formaldehyde)
C=C(CO)C(C)OC.OCO	18.3
C=CC(C)(CO)OCO.CO	22.5  (loss of methanol)
C=O.CO[C@@H](C)[C@H](C)OCO	21.2  (loss of formaldehyde)

* * *

**C#CC1(O)NN(C=C)S1**
C#C/C(O)=[NH+]/N([S-])C=C	8.6  (ring opening)
C#CC(=O)NN(S)C=C	-24.9
C#CC(=O)SN(N)C=C	-20.7
C#CC(O)=S.C=CN=N	-8.9  (retro-[2+2] cycloaddition)

* * *

**CN1[C@]2(C)C[C@]12F**
C=C(F)/C(C)=N/C	-50.6
C=N[C@@]1(F)C[C@H]1C	-43.7

* * *

**N=C1CC=NC1.O=CC1=CC1=O**
N=C1C[C@@H]2N(C1)[C@]2(C=O)C=C=O	-37.3
N=C1CN=C(C2C(=O)/C2=C/O)C1	-30.0  (addition)
N=C1C=N[C@@H]([C@@]2(O)C=C2C=O)C1	-17.8  (addition)

* * *

**O=C=C(S)C1BON1**
B=O.N=CC(S)=C=O	-43.3  (retro-[2+2] cycloaddition)
SC1=C2OBONC12	0.1
O=C1BONC=C1S	-29.4  ([1,3] shift of a group)
O=CC(=S)C1BON1	-5.0  ([1,3] hydrogen shift)
BO/N=C/C(S)=C=O	-6.6

* * *

**FC#CSC#CC1=NCS1**
C=NC(=S)C#CSC#CF	0.3  (ring opening)
FC1=[C-][S+]=C=C2SCN=C21	-26.6